Isomers by computed energy, kcal/mol (electronic energies, gas phase; best shapes found; machine-learned potential)

C=C(Cl)C(=N)F  0.0
FC1=C(Cl)CN1  27.3 ± 0.4
F[C@H]1N2C[C@@]12Cl  39.4 ± 0.4
FC1=[NH+][CH-]C1Cl  61.5 ± 0.4

---

C[C@H]1O[C@@H](C)S[C@@H]1Br  0.0
C[C@H]1OCC[C@@H]1SBr  2.9 ± 0.6
C[C@H]1OCCS[C@@H]1Br  3.2 ± 0.6
C/C=C(\Br)SCCO  14.4 ± 0.6
C=CS[C@H](Br)[C@@H](C)O  15.5 ± 0.6
C=CC(Br)SCCO  19.4 ± 0.6
C/C(=C\Br)OCCS  23.5 ± 0.6

---

CCCC1CC(=O)C1  0.0
CCC[C@H]1C[C@@H]1C=O  5.5 ± 0.3
CCC[C@H]1C[C@H]1C=O  6.3 ± 0.3

---

C=C(C[SiH3])C(=O)P(C)N  0.0
CP(N)C(=O)C1(C)C[SiH2]1  7.2 ± 0.6
C=C1CC1(O[SiH3])P(C)N  11.9 ± 0.6
C=C(C[SiH3])C1(O)CP1N  17.4 ± 0.6
CP(N)/C(O)=C1\CC1[SiH3]  28.1 ± 0.6
C/C(C[SiH3])=C(/[O-])P(C)#[NH+]  42.6 ± 0.6

---

COC1=CC(=O)C(Cl)=C1  0.0
COC(=C=C=O)/C=C/Cl  23.5 ± 0.6
COC1=C=C(O)C(Cl)=C1  60.0 ± 0.6

---

C/C(C=N)=C(C)/C(O)=C(\N)S  0.0
CC(/C=C(/N)S)=C(C)/C=N/O  27.0 ± 0.8
CC(=C=C(N)S)/C(C)=C\NO  55.3 ± 0.8

---

O=C(F)OCNS  0.0
O=C(F)SNCO  0.9 ± 0.5
OC1(F)OCNS1  7.7 ± 0.5

---

CC1(Cl)SCC1=N  0.0
C=C1SCC1(N)Cl  3.1 ± 0.5
C=C1S[CH-]C1([NH3+])Cl  73.5 ± 0.5

---

CO/C=N/C(O)ONC=O  0.0
COCN1OC=NOC1O  47.1 ± 0.7
COCNO/C=N\OC=O  48.2 ± 0.7
COCN(C=O)O/C=N\O  48.3 ± 0.7
COCN(C=O)O/C=[NH+]\[O-]  60.0 ± 0.7

---

CC(=N)/C(N)=N\[SH]=O  0.0
CC1(N)SON=C1N  10.6 ± 0.6
CC(=N)/C(N)=N\OS  27.7 ± 0.6
CC(=N)C(=N)NOS  35.2 ± 0.6
CC(=[NH2+])/C(N)=N\O[S-]  51.5 ± 0.6